Easiest reactions found, calculated (gas phase, electronic energies; products apart; ±0.03 eV)

# O=C1C=C(O)C1CF
1. O=C=C/C(O)=C\CF; Ea = 1.17 eV; ΔE +0.19 eV
2. C=C1C(=O)C=C1O.F; Ea = 2.91 eV; ΔE +0.56 eV
3. O=C1CC(=O)C1CF; Ea = 3.18 eV; ΔE -0.12 eV
4. O=C=CC(=O)CCF; Ea = 3.23 eV; ΔE -0.48 eV
5. OC1=CC(O)=C1CF; Ea = 3.98 eV; ΔE +2.16 eV

# C/C=C(/N)OC(C)(O)/N=C/C
1. C=C(O)/N=C/C.CCC(N)=O; Ea = 1.67 eV; ΔE -0.11 eV
2. C/C=C(/N)OC(C)=O.CC=N; Ea = 1.80 eV; ΔE +0.13 eV
3. C/C=C(/N)O.C/C=N/C(C)=O; Ea = 1.82 eV; ΔE +0.26 eV
4. C=C[C@]1(N)O[C@@](C)(O)N[C@@H]1C; Ea = 2.00 eV; ΔE -0.51 eV
5. C=C(/N=C/C)O/C(N)=C\C.O; Ea = 2.41 eV; ΔE +0.95 eV
6. C/C=N/C(C)(O)OC(=N)CC; Ea = 2.78 eV; ΔE -0.52 eV
7. C.C/C=C(/N)OC(=O)/N=C/C; Ea = 3.68 eV; ΔE +0.05 eV

# CN[C@]1(CO)CN[C@H]1F
1. CN[C@]12CN[C@H]1OC2.F; Ea = 1.74 eV; ΔE +1.21 eV
2. CNC1(CO)C=NC1.F; Ea = 2.11 eV; ΔE +0.81 eV
3. C[NH2+][C@]1([CH-]O)CN[C@H]1F; Ea = 3.33 eV; ΔE +3.14 eV
4. C/N=C(/CO)C(F)NC; Ea = 3.90 eV; ΔE -0.30 eV
5. C=O.CN[C@@H]1CN[C@H]1F; Ea = 4.44 eV; ΔE +1.03 eV